Calculated reaction path (gas phase, no zero-point energy; ±0.02 eV)

C/N=C(\C)C(S)CN → C/[NH+]=C(\C)C([S-])CN ([1,4] hydrogen shift)

20
reactant, positions in Å
C -2.204 1.172 0.787
N -1.420 0.001 0.435
C -0.158 0.062 0.574
C 0.588 1.264 1.083
C 0.648 -1.146 0.125
S -0.031 -2.708 0.750
C 0.750 -1.162 -1.399
N 1.373 0.078 -1.864
H -1.998 1.998 0.102
H -3.261 0.928 0.720
H -1.991 1.519 1.800
H 0.461 2.096 0.390
H 1.652 1.063 1.179
H 0.202 1.577 2.053
H 1.651 -1.087 0.549
H -1.300 -2.375 0.480
H -0.263 -1.210 -1.796
H 1.276 -2.070 -1.707
H 2.372 0.052 -1.701
H 1.248 0.184 -2.861

20
transition state, 0.47 eV above the reactant
C -2.362 0.732 1.312
N -1.354 -0.214 0.885
C -0.168 0.070 0.508
C 0.388 1.453 0.508
C 0.647 -1.134 0.060
S -0.276 -2.647 0.416
C 0.959 -1.046 -1.441
N 1.809 0.102 -1.778
H -2.304 1.662 0.751
H -3.339 0.285 1.158
H -2.244 0.947 2.374
H 0.246 1.906 -0.472
H 1.459 1.424 0.678
H -0.090 2.071 1.268
H 1.590 -1.106 0.616
H -1.377 -1.441 0.818
H 0.012 -0.949 -1.976
H 1.388 -2.007 -1.728
H 2.758 -0.075 -1.472
H 1.855 0.204 -2.783

20
product, 0.45 eV relative to the reactant
C -2.363 0.733 1.281
N -1.341 -0.206 0.871
C -0.139 0.054 0.511
C 0.411 1.436 0.534
C 0.662 -1.154 0.078
S -0.221 -2.689 0.434
C 0.961 -1.058 -1.430
N 1.764 0.116 -1.792
H -2.284 1.664 0.726
H -3.331 0.283 1.090
H -2.277 0.939 2.348
H 0.259 1.903 -0.439
H 1.483 1.401 0.693
H -0.060 2.037 1.310
H 1.612 -1.103 0.621
H -1.466 -1.292 0.838
H 0.005 -1.005 -1.954
H 1.422 -2.007 -1.706
H 2.727 -0.031 -1.518
H 1.775 0.217 -2.798

Changing bonds at start, saddle and product (Å; atoms numbered as listed): S6–H16 1.34, 1.68, 1.92; N2–H16 2.38, 1.23, 1.09


NC(=O)C/C=C/c1ccc(N)cc1 → C=CCc1ccc(N)cc1.N=C=O (loss of isocyanic acid)

25
reactant, positions in Å
C -0.895 0.461 -0.618
C -0.652 1.776 -0.544
C -1.193 2.778 -1.514
C -0.384 -0.579 0.278
C -0.864 -1.885 0.155
C -0.425 -2.905 0.987
C 0.524 -2.648 1.975
N 0.932 -3.649 2.856
C 1.018 -1.346 2.104
C 0.573 -0.335 1.270
C -0.148 3.413 -2.424
N 0.886 2.603 -2.764
O -0.260 4.549 -2.842
H -1.551 0.110 -1.410
H -0.020 2.167 0.246
H -1.685 3.604 -1.003
H -1.933 2.308 -2.165
H -1.603 -2.106 -0.606
H -0.824 -3.905 0.875
H 1.842 -3.506 3.257
H 0.830 -4.585 2.499
H 1.755 -1.129 2.867
H 0.983 0.658 1.394
H 1.594 2.964 -3.376
H 0.977 1.687 -2.368

25
transition state, 2.66 eV above the reactant
C -0.868 0.517 -0.834
C -1.200 1.807 -0.337
C -1.612 2.825 -1.185
C -0.285 -0.516 0.058
C -0.712 -1.842 -0.011
C -0.170 -2.821 0.810
C 0.827 -2.501 1.731
N 1.332 -3.468 2.603
C 1.268 -1.177 1.801
C 0.726 -0.207 0.971
C -0.009 3.252 -2.161
N 0.594 2.155 -2.368
O -0.029 4.435 -2.357
H -1.550 0.134 -1.591
H -0.844 2.081 0.653
H -1.839 3.792 -0.765
H -2.178 2.557 -2.070
H -1.488 -2.113 -0.716
H -0.527 -3.840 0.742
H 2.256 -3.270 2.947
H 1.268 -4.409 2.256
H 2.047 -0.911 2.503
H 1.108 0.804 1.029
H 1.373 2.173 -3.005
H -0.006 1.046 -1.578

25
product, 0.86 eV relative to the reactant
C -0.281 0.367 -1.234
C -0.979 1.575 -0.681
C -2.167 2.017 -1.088
C 0.024 -0.646 -0.160
C -0.849 -1.698 0.109
C -0.596 -2.606 1.128
C 0.547 -2.482 1.918
N 0.775 -3.357 2.988
C 1.425 -1.429 1.660
C 1.164 -0.531 0.634
C 0.419 4.247 -2.198
N 1.267 3.411 -2.446
O -0.435 4.958 -1.855
H -0.902 -0.084 -2.010
H -0.456 2.101 0.111
H -2.618 2.898 -0.653
H -2.717 1.510 -1.871
H -1.744 -1.812 -0.490
H -1.289 -3.416 1.316
H 1.745 -3.442 3.243
H 0.358 -4.266 2.864
H 2.316 -1.316 2.266
H 1.864 0.274 0.446
H 1.957 3.542 -3.163
H 0.652 0.686 -1.705

Bond lengths, start to saddle to product (Å; atoms in order): C3–C11 1.52, 1.92, 3.59; N12–H25 1.00, 1.49, 2.89; C1–H25 2.84, 1.26, 1.09


C=CCC=O.[OH-] → O.[CH-]=CCC=O (hydrogen transfer between molecules)

13
reactant, positions in Å
C -0.806 -0.696 -1.190
C -0.167 -0.984 0.137
O -1.571 -1.441 -1.775
C -0.608 0.056 1.133
C 0.015 1.230 1.257
H -0.502 0.274 -1.610
H -0.428 -1.995 0.450
H 0.910 -0.847 -0.052
H -1.500 -0.159 1.715
H 0.894 1.425 0.635
H -0.357 1.974 1.952
O 1.953 0.611 -0.929
H 2.775 0.826 -1.376

13
transition state, 0.62 eV above the reactant
C 0.176 -1.179 -0.988
C -0.127 -1.363 0.478
O -0.107 -2.028 -1.813
C -0.124 -0.116 1.332
C -0.027 1.141 0.860
H 0.686 -0.255 -1.286
H -1.077 -1.904 0.542
H 0.629 -2.074 0.843
H -0.217 -0.342 2.401
H 0.174 1.619 -0.521
H -0.052 1.877 1.678
O 0.379 1.971 -1.615
H 0.296 2.925 -1.566

13
product, 0.58 eV relative to the reactant
C 0.283 -1.246 -0.868
C -0.077 -1.435 0.578
O -0.175 -1.918 -1.772
C -0.130 -0.142 1.362
C -0.175 1.069 0.771
H 1.042 -0.476 -1.071
H -1.013 -1.997 0.619
H 0.697 -2.102 0.989
H -0.139 -0.302 2.450
H 0.070 1.704 -0.900
H -0.223 1.860 1.542
O 0.274 2.168 -1.792
H 0.174 3.093 -1.561

Bond lengths, start to saddle to product (Å; atoms in order): C5–H10 1.09, 1.47, 1.80; H10–O12 2.06, 1.17, 1.03